Easiest reactions found, calculated (electronic energies, gas phase; products apart)

Reactions of NCCOC(=O)OCC1CC1
* C=CN.O=C(O)OCC1CC1, Ea = 54.3 ± 0.8 kcal/mol, energy change +10.7 ± 0.8 kcal/mol
* C=C1CC1.NCCOC(=O)O, Ea = 60.9 ± 0.8 kcal/mol, energy change +26.3 ± 0.8 kcal/mol
* CC/C=C/OC(=O)OCCN, Ea = 79.0 ± 2.1 kcal/mol, energy change -6.0 ± 0.8 kcal/mol
* C=N.COC(=O)OCC1CC1, Ea = 84.9 ± 2.1 kcal/mol, energy change +24.2 ± 0.8 kcal/mol
* NCCOC1OCC2(CC2)O1, Ea = 124.2 ± 0.8 kcal/mol, energy change +25.3 ± 0.8 kcal/mol